Isomers by computed energy, kcal/mol (gas phase, electronic energies; best shapes found; ±0.6 kcal/mol)

| isomer | energy |
|---|---|
| CC(C)C(Cl)(Cl)/C=N/O | 0.0 |
| C[C@@H](Cl)[C@](C)(Cl)CN=O | 10.0 |
| CC(C)C(Cl)(Cl)CN=O | 14.5 |

| isomer | energy |
|---|---|
| COCOP1CC(C)O1 | 0.0 |
| COP(C=O)CC(C)O | 8.8 |
| CO[C@H](O)P1C[C@@H](C)O1 | 13.7 |
| CO[C@@H]1OP1C[C@@H](C)O | 22.1 |
| CO[C@H](O)/P=C/[C@@H](C)O | 31.7 |

| isomer | energy |
|---|---|
| C=C1C[C@@](C)(O)[C@H](C)O1 | 0.0 |
| C=CC(C)(O)CC(C)=O | 0.4 |
| C=C(C)OC(C)C(C)=O | 4.7 |
| C=C(CC(C)=O)OCC | 7.0 |

| isomer | energy |
|---|---|
| CCCCC(=N)CC | 0.0 |
| CCC/C(CC)=N\C | 6.5 |
| CCC/C(CC)=N/C | 7.0 |
| C/C=C(\CN)CCC | 9.2 |
| CC/C=C(/CC)CN | 9.6 |
| CCCC1(CC)CN1 | 16.9 |
| [CH2-]/[NH+]=C(\CC)CCC | 39.6 |

| isomer | energy |
|---|---|
| C=C(Br)/C(C=O)=C/O | 0.0 |
| C=C(Br)/C(C=O)=C\O | 4.0 |
| C=C(Br)C1=COC1O | 27.4 |
| O[C@@H]1O[C@H]2CC(Br)=C12 | 61.9 |

| isomer | energy |
|---|---|
| BrC1=NCOCC1 | 0.0 |
| BrCC1=NCOC1 | 1.2 |
| C=NC(Br)CC=O | 7.9 |
| C=C/C(Br)=N\CO | 14.8 |

| isomer | energy |
|---|---|
| CC[C@@]1(C)CC=C[C@]1(C)O | 0.0 |
| CCC(C)C/C=C\C(C)=O | 2.0 |
| C=CCC(C)(CC)C(C)=O | 3.3 |
| C=CCC(C)(O)C(=C)CC | 16.8 |

| isomer | energy |
|---|---|
| CC1=CCCN=C1CC=O | 0.0 |
| C=CO[C@@H]1CC[C@]1(C)C#N | 19.4 |
| C=C1C2=NCC[C@@H]1O[C@H]2C | 41.7 |
| C=COC1CCN=C=C1C | 58.5 |

| isomer | energy |
|---|---|
| CO/N=C(/O)NCl | 0.0 |
| CON/C(Cl)=N/O | 13.8 |
| CO/N=C(\Cl)NO | 14.1 |

| isomer | energy |
|---|---|
| NC(=O)CC(O)C=S | 0.0 |
| N=C1C[C@@H](O)[C@@H](S)O1 | 8.5 |
| NC1(O)CC(O)=CS1 | 9.5 |
| N=C(O)CC(O)C=S | 13.3 |
| NC1=C[C@@H](O)[C@@H](S)O1 | 15.0 |
| N=C1CC(O)CSO1 | 21.0 |
| C=C(N)OS/C=C/O | 44.0 |